Isomers, calculated energies in eV (gas phase, no zero-point energy; best shapes found; from a machine-learned potential, ±0.03 eV)

isomer,energy
COCC(=O)OC(F)(F)F,0.00
FC(F)(F)OC1COCO1,0.18
O=CCOCOC(F)(F)F,0.52
OCO/C=C/OC(F)(F)F,0.82

---

isomer,energy
[BH3-]/[O+]=C(\Cl)CC(=O)OC,0.00
[BH3-]O/C(Cl)=C\C(O)=[O+]\C,0.17
[BH3-][OH+]/C(Cl)=C\C(=O)OC,0.28

---

isomer,energy
C[C@@]12CSO[C@@](C)(C1)C(=O)N2,0.00
C=C1OSCC(C)(C)NC1=O,0.99
C=C1OSCC(C)(C)N=C1O,1.44
C=C(C)CSOC(=C)C(=N)O,1.98

---

isomer,energy
C/C(O)=[O+]/COc1ccccc1,0.00
CC(=O)OC[OH+]c1ccccc1,0.33
CC(=O)OC(O)C1C=C[CH+]C=C1,0.51

---

isomer,energy
N/C(O)=N/C(N)CO,0.00
N=C(O)NC(N)CO,0.22
N[C@@H]1CO[C@](N)(O)N1,0.23

---

isomer,energy
O=C/C(Cl)=C1/CC=N1,0.00
O=C/C(Cl)=C1\CC=N1,0.04
C=NC(=C)C(Cl)=C=O,0.05
O=C=C(Cl)C1=NCC1,0.15
O=C/C(Cl)=C1\C2CN12,1.29